Calculated barriers (electronic energies, gas phase; closed-shell steps only; machine-learned potential)

F/C=C1/NCCCP1

| product | barrier (eV) |
|---|---|
| F/C=C1/[NH2+]CCC[P-]1 | 2.40 ± 0.03 |
| F[C@@H]1[C@H]2NCCCP12 | 2.45 ± 0.09 |
| C=CCPC(=N)CF | 2.78 ± 0.02 |
| FCC1=PCCCN1 | 2.84 ± 0.02 |

C=CC(C)(C)C(C)(Cl)Br

| product | barrier (eV) |
|---|---|
| Br.C=CC(C)(C)C(=C)Cl | 2.08 ± 0.03 |
| C=CC(C)(C)C(=C)Br.Cl | 2.25 ± 0.03 |
| CC1(C)[C@@H](CBr)[C@]1(C)Cl | 2.57 ± 0.09 |
| C=C(Cl)Br.CC=C(C)C | 2.74 ± 0.03 |
| C=CC(C)(Br)C(C)(C)Cl | 2.77 ± 0.03 |
| CC1(C)CCCC1(Cl)Br | 4.56 ± 0.03 |